Isomers, calculated energies in kJ/mol (gas phase, no zero-point energy; best shapes found; from a machine-learned potential, ±2 kJ/mol)

CCC1CCC/C(=C(/C)N)O1 < C[C@H](N)[C@]12CCC[C@H](O1)[C@H]2C < C/C=C/O/C(CCC)=C(\C)N
0, 31, 86

O=C1CNC(F)N1 < OC1(F)CNC=N1 < OC1=NC(F)NC1 < CNC(F)N=C=O < N=C(O)C/N=C/F < C=NC(F)/N=C/O
0, 43, 51, 57, 96, 138